Isomers by computed energy, kcal/mol (gas phase, no zero-point energy; best shapes found; ±0.8 kcal/mol)

CC(C)S/C(=N/[SiH2]O)C(C)O < CC(C)S/C(=N\[SiH2]O)C(C)O < CC(O)/C=N/[SiH2]OSC(C)C < CC(C)S[C@H]([C@H](C)O)N1O[SiH2]1
0, 3, 24, 75